Easiest reactions found, calculated (electronic energies, gas phase; products apart; from a machine-learned potential, ±0.8 kcal/mol)

Reactions of NC1([O-])C=CC(=O)C=C1c1cccs1
- NC1C=C([O-])C=C(c2cccs2)C1=O: ΔE -5.0 kcal/mol   barrier 18.6 kcal/mol  ([1,2] shift of a group)
- NC1(c2cccs2)C=C([O-])C=CC1=O: ΔE 0.3 kcal/mol   barrier 18.7 kcal/mol  ([1,2] shift of a group)


Reactions of C=N[C@@H](Br)[C@@H](/C=C/CO)NC
- CN/C=C/C(CO)C/N=C/Br: ΔE -5.6 kcal/mol   barrier 32.9 kcal/mol  ([3,3] sigmatropic shift)
- CN/C=C\C(CO)C/N=C/Br: ΔE -8.2 kcal/mol   barrier 42.9 kcal/mol  ([3,3] sigmatropic shift)
- Br.C=N/C=C(\C=C\CO)NC: ΔE 6.9 kcal/mol   barrier 46.0 kcal/mol  (loss of hydrogen bromide)
- C=N[C@@H](Br)[C@@H](CCC=O)NC: ΔE -12.0 kcal/mol   barrier 73.1 kcal/mol